Computed reactions and their energies (gas phase, no zero-point energy; relative to separate molecules; machine-learned potential, ±3 kJ/mol)

Reactant: N#CCCS.N=CC1(Br)CN1
Product: N[C@@H](N=C=CCS)[C@]1(Br)CN1
Reaction energy: +37 kJ/mol

Reactant: N#CCCS.N=CC1(Br)CN1
Product: N=C(CCS)/N=C/C1(Br)CN1
Reaction energy: -37 kJ/mol

Reactant: C=C=CNCO.CN(C)NC#N
Product: C=C(/C=N/CO)C(=N)NN(C)C
Reaction energy: -148 kJ/mol